Computed reactions and their energies (electronic energies, gas phase; products apart; from a machine-learned potential, ±0.7 kcal/mol)

CS(=O)(=O)C1CCC(=O)N1

| product | reaction energy (kcal/mol) |
|---|---|
| CS(=O)O.O=C1CCC=N1 | 34 |
| CS(=O)(=O)C1CCC(O)=N1 | 8 |
| CS(=O)(O)=C1CCC(=O)N1 | 54 |
| CS(=O)(=O)C1CC=C(O)N1 | 28 |
| CS(=O)(=O)C(N)CC=C=O | 34 |
| CS(=O)(=O)C(=N)CCC=O | 29 |